Calculated relative energies of isomers, kcal/mol (gas phase, electronic energies; best shapes found; ±0.5 kcal/mol)

C=N/C=C\CC#N < C/N=C\C=C\C#N < C=N[C@@H]1C[C@H]1C#N < CN1C=CC1C#N < C/N=C\C=C=C=N
0.0, 0.9, 7.3, 20.8, 39.6